Computed reactions and their energies (electronic energies, gas phase; relative to separate molecules; from a machine-learned potential, ±0.03 eV)

reactant: CC(=[S:3])/[CH:4]=N\Cl.CC(Br)O[C:2]#[CH:1]
product: CC([S:3]/[CH:1]=[CH:2]/OC(C)Br)=[C:4]=NCl
bonds: broken C4-H5; formed C1-S3, C2-H5
reaction energy: -1.62 eV


reactant: [N+](#[CH:3])[O-:4].c1c[cH:1][c:2](C2CO2)[nH]1
product: C1=C[C@H:1]2[C@@:2]([C@H]3CO3)(N1)[O:4]N=[CH:3]2
bonds: formed C1-C3, C2-O4
reaction energy: -1.13 eV

reactant: [N+](#[CH:3])[O-:4].c1c(C2CO2)[nH][cH:2][cH:1]1
product: C1=C([C@H]2CO2)N[C@@H:2]2[C@H:1]1[CH:3]=N[O:4]2
bonds: formed C1-C3, C2-O4
reaction energy: -1.07 eV